Calculated relative energies of isomers, eV (gas phase, no zero-point energy; best shapes found; ±0.03 eV)

| isomer | energy |
|---|---|
| C=CC/C=C\C(F)=N\C | 0.00 |
| C=N/C(F)=C/[C@@H]1C[C@H]1C | 0.37 |
| C/N=C(\F)[C@@H]1[C@@H]2C[C@]12C | 0.93 |
| CN/C(F)=C\C1C=C1C | 1.61 |
| CN/C(F)=C\C1(C)C=C1 | 1.79 |

| isomer | energy |
|---|---|
| COCC1(N)NCCO1 | 0.00 |
| CO/C=C(/N)NCCO | 0.51 |
| CO/C=C(/[NH-])[NH2+]CCO | 1.98 |
| CO/C=C(/[NH3+])[N-]CCO | 2.49 |

| isomer | energy |
|---|---|
| CC/C=C\C(C)=C\NC | 0.00 |
| C/C=C/C=C(/C)CNC | 0.03 |
| C/C=C/CC1(C)CN1C | 0.59 |

| isomer | energy |
|---|---|
| C/C=C(/CC)C(F)=S | 0.00 |
| C=CC(CC)C(F)=S | 0.19 |
| CCC1(C(F)=S)CC1 | 0.21 |
| CCC(=C=S)CCF | 0.47 |
| CC[C@@]12C[C@H]1[C@@]2(F)S | 1.47 |

| isomer | energy |
|---|---|
| C=C(Br)C(=C=CF)/C=C/CC | 0.00 |
| CC/C=C/C(C#CF)=C(/C)Br | 0.32 |
| C/C=C\C1C(=C/F)/C1=C(\C)Br | 0.32 |

| isomer | energy |
|---|---|
| CC1(C(=O)O)CC=C(N)C1 | 0.00 |
| C=C[C@@]1(N)C[C@@H](C)C(=O)O1 | 0.37 |
| C[C@@H]1[C@@]2(C)C[C@]1(N)OC2=O | 0.71 |
| C=CC1(N)CC(C)=C(O)O1 | 1.40 |
| C=CC(N)(O)CC(C)=C=O | 1.87 |

| isomer | energy |
|---|---|
| C/C(F)=C(\C#N)C(S)(Br)CO | 0.00 |
| C=C(F)[C@@H]1C(=N)OC[C@@]1(S)Br | 0.03 |
| C[C@@]1(F)OC[C@@](S)(Br)C1=C=N | 0.23 |
| C=C(F)C(=C=N)C(S)(Br)CO | 1.03 |
| C/C(F)=C(/C#[NH+])C([S-])(Br)CO | 1.97 |
| C=C(F)[C@@]1([C]N)S[C@]1(Br)CO | 2.08 |

| isomer | energy |
|---|---|
| C=C(CC)C(C)(C)CBr | 0.00 |
| CC(C)(Br)CC1(C)CC1 | 0.17 |
| CC(C)(CBr)C1(C)CC1 | 0.26 |

| isomer | energy |
|---|---|
| FC1=C(C=S)CCC1 | 0.00 |
| C=C/C(F)=C(\C)C=S | 0.59 |
| C=C(C=S)/C(F)=C\C | 0.93 |
| C=C(C=S)C1(F)CC1 | 1.25 |
| FC1([C@@]23C[C@@H]2S3)CC1 | 2.27 |

| isomer | energy |
|---|---|
| CCCC/C=C(/F)OC | 0.00 |
| CCCC/C(=C/F)OC | 0.23 |
| CO[C@@]1(CF)CC[C@H]1C | 0.26 |